Addition: 10 computed examples (gas phase, no zero-point energy; relative to separate molecules; closed-shell steps only; ±3 kJ/mol)

(barrier; kJ/mol)
- CC1N=NCN1.FC([S-])=C=[SH+] → CC1NCN=[N+]1/C(S)=C(/F)[S-]: -6
- C=C(O)P(C)Cl.Cn1[pH]ccc1=S → CN1PCC(CC(=O)P(C)Cl)C1=S: 113
- C=NPCC.CPC(C)CN → CCPNCNCC(C)PC: 128
- BrC#CC1CC1.CCC1=NCC1 → CCC1(C(Br)=C=C2CC2)CCN1: 129
- C=C(C)OBC.NCC#CS → C=C(C/C(=C/S)CN)OBC: 136
- C=C=CCC=C.CN1N/C1=N/F → C=CCCC(=C)N(F)C1=NN1C: 146
- O=c1onc(O)s1.O=c1oocc1[SiH3] → O=C1OOCC1([SiH3])n1oc(=O)sc1=O: 177
- CCCC(C)=N.NC1N=N1 → CCCC(C)(N)N1N=C1N: 204
- CC/C=C\N=N.NCN(O)CF → CCC(CN=N)NCN(O)CF: 224
- O=C1NCCS1.S/C=C/CS → S=C[C@@H](CS)O[C@H]1NCCS1: 240